Lowest calculated barriers found (gas phase, electronic energies; products apart; from a machine-learned potential)

{"reactant": "CC[C@@H]1N[C@](C)(OC)N1C", "reactions_kcal_mol": [{"product": "CCC1N=C(C)N1C.CO", "barrier": 41.9, "reaction_energy": 12.0, "error": 0.7, "type": "loss of methanol"}, {"product": "C=N[C@H](CC)N[C@H](C)OC", "barrier": 67.5, "reaction_energy": -1.1, "error": 2.1}]}